Addition, calculated (gas phase, no zero-point energy; relative to separate molecules; closed-shell steps only; from a machine-learned potential)

reaction energy in kcal/mol
C=P.CN(C)/C=C/C1CC1>>CPC(C=C1CC1)N(C)C  -13.0 ± 0.7
CN(C)/C=C/[SiH3].CS>>CSC(C[SiH3])N(C)C  -16.4 ± 0.6
C#N.CN(C)/C=C\C(F)(F)F>>CN(C)C(C#N)CC(F)(F)F  -26.7 ± 0.8
CN.O=C=CCO>>CNC(=O)CCO  -46.0 ± 0.5
CS.O=C=Cc1ccco1>>CSC1(C=C=O)C=CCO1  -1.6 ± 0.7
O=C=CS.P>>O=CC(P)S  -24.3 ± 0.4
Br.CN(C)/C=C/OC(F)(F)F>>CN(C)CC(Br)OC(F)(F)F  -14.2 ± 0.8
B.O=C=C[SiH3]>>BO[C]C[SiH3]  1.1 ± 0.3
CN(C)/C=C/S(C)(=O)=O.N>>CN(C)C(N)C=S(C)(=O)O  35.1 ± 0.7
C=CO.CSC=C=O>>C=COC(=O)CSC  -34.9 ± 0.6
Cl.O=C=CCc1ccccc1>>O/C(Cl)=C\Cc1ccccc1  -10.6 ± 0.8
CN(C)/C=C/c1cccs1.O>>CN(C)C(O)Cc1cccs1  -8.7 ± 0.8
C=CC(=C)C.O=C=COC(F)(F)F>>C=CC(C)(C)OC#COC(F)(F)F  15.2 ± 0.9
CN(C)/C=C/c1ccco1.P>>CN(C)C/C=C1/OC=CC1P  0.1 ± 0.8
C=P.CN(C)/C=C/C=O>>CN(C)C=C=COCP  16.4 ± 0.6
C=CO.CN(C)/C=C/C#N>>C=COC(=N)/C=C/N(C)C  -7.8 ± 0.7
O=C=CCCO.O=CO>>OCCC#COC(O)O  28.2 ± 0.4
C#CCC=C=O.NO>>C=C(CC=C=O)ON  -33.9 ± 0.6
COC=C=O.O=CO>>COC(C=O)C(=O)O  -34.9 ± 0.3
O=C=CC(F)F.c1c[nH]cn1>>O/C(=C\C(F)F)n1ccnc1  -16.0 ± 0.8
CN(C)/C=C/C#N.O=CO>>CN(C)CC(C#N)OC=O  0.7 ± 0.7
C=CN(C)C.c1cc[nH]c1>>C=C(C1C=CCN1)N(C)C  4.8 ± 0.7
CN(C)/C=C/[SiH3].c1c[nH]cn1>>C[NH+](C)[CH-]C([SiH3])c1c[nH]cn1  31.9 ± 0.8
O.O=C=Cc1ccccc1>>O=C=C[C@@H]1C=C[C@@H](O)C=C1  27.5 ± 0.4
C=C(C)/C=C/N(C)C.O=CO>>C=C(C)C(CN(C)C)C(=O)O  -18.4 ± 0.8